Easiest reactions found, calculated (gas phase, no zero-point energy; products apart; machine-learned potential, ±2 kJ/mol)

Start: C[C@@H](O)[C@@H]1C[Si@H]1C
* C/C=C\C[SiH](C)O, barrier 103 kJ/mol; reaction energy -212 kJ/mol
* C=C[C@@H]1C[Si@H]1C.O, barrier 278 kJ/mol; reaction energy +62 kJ/mol
* C/C=C1/C[SiH]1C.O, barrier 294 kJ/mol; reaction energy +82 kJ/mol